Easiest reactions found, calculated (gas phase, electronic energies; reactants and products apart; closed-shell steps only)

{
  "reactant": "C1CC(C2CN2)=N1",
  "reactions_kcal_mol": [
    {
      "product": "C=NC(=C)C1CN1",
      "barrier": 36,
      "reaction_energy": -1,
      "error": 1,
      "type": "ring opening"
    },
    {
      "product": "C=[NH+][CH-]C1=NCC1",
      "barrier": 41,
      "reaction_energy": 10,
      "error": 1,
      "type": "ring opening"
    },
    {
      "product": "N=C/C=C1/CCN1",
      "barrier": 60,
      "reaction_energy": -20,
      "error": 2
    },
    {
      "product": "C/N=C/C1=NCC1",
      "barrier": 69,
      "reaction_energy": -12,
      "error": 1
    },
    {
      "product": "NC/C=C1/CC=N1",
      "barrier": 83,
      "reaction_energy": -6,
      "error": 1
    }
  ]
}

{
  "reactant": "CC1CBN1.CCP(N)NC",
  "reactions_kcal_mol": [
    {
      "product": "CNP(N)CCBNC(C)C",
      "barrier": 51,
      "reaction_energy": -29,
      "error": 1
    }
  ]
}

{
  "reactant": "O=C=C1C=CC2CC(=S)N1C2",
  "reactions_kcal_mol": [
    {
      "product": "O=C1S[C@@]23C[C@H]4CN2C1=C[C@H]43",
      "barrier": 46,
      "reaction_energy": 40,
      "error": 1
    },
    {
      "product": "C1#COSC2=NCC(/C=C\\1)C2",
      "barrier": 56,
      "reaction_energy": 48,
      "error": 2,
      "type": "[3,3] sigmatropic shift"
    },
    {
      "product": "C=NC(=S)C/C=C\\C=C=C=O",
      "barrier": 63,
      "reaction_energy": 35,
      "error": 1
    },
    {
      "product": "O=C=C1C=CC2C=C(S)N1C2",
      "barrier": 72,
      "reaction_energy": 10,
      "error": 1
    },
    {
      "product": "O=C1C2=C[C@@H]1[C@H]1CC(=S)N2C1",
      "barrier": 80,
      "reaction_energy": 75,
      "error": 1,
      "type": "ring closure (ring of 4)"
    }
  ]
}

{
  "reactant": "O/C=C\\Br",
  "reactions_kcal_mol": [
    {
      "product": "O[C]CBr",
      "barrier": 65,
      "reaction_energy": 40,
      "error": 1,
      "type": "[1,2] hydrogen shift"
    },
    {
      "product": "O=CCBr",
      "barrier": 69,
      "reaction_energy": -5,
      "error": 1,
      "type": "[1,3] hydrogen shift"
    },
    {
      "product": "Br.C=C=O",
      "barrier": 75,
      "reaction_energy": 10,
      "error": 1,
      "type": "loss of hydrogen bromide"
    },
    {
      "product": "O=C=CBr.[H][H]",
      "barrier": 97,
      "reaction_energy": 36,
      "error": 1,
      "type": "loss of hydrogen"
    }
  ]
}

{
  "reactant": "CC(NN)C(C)(C)C",
  "reactions_kcal_mol": [
    {
      "product": "CC(=N)C(C)(C)C.N",
      "barrier": 76,
      "reaction_energy": -17,
      "error": 1,
      "type": "loss of ammonia"
    },
    {
      "product": "C.CC(C)(C)/C=N/N",
      "barrier": 84,
      "reaction_energy": 6,
      "error": 2,
      "type": "loss of methane"
    },
    {
      "product": "C/C=N\\N.CC(C)C",
      "barrier": 98,
      "reaction_energy": 10,
      "error": 1
    },
    {
      "product": "C.CC(C)(C)/C=N\\N",
      "barrier": 104,
      "reaction_energy": 10,
      "error": 1,
      "type": "loss of methane"
    }
  ]
}

{
  "reactant": "C=C(BCC)SN",
  "reactions_kcal_mol": [
    {
      "product": "CC[B-]12CC1[S+]2N",
      "barrier": 40,
      "reaction_energy": 9,
      "error": 1
    },
    {
      "product": "CCC12C[BH-]1[S+]2N",
      "barrier": 48,
      "reaction_energy": 9,
      "error": 1
    }
  ]
}

{
  "reactant": "C1=NNCCO1.CN(F)C(=O)F",
  "reactions_kcal_mol": [
    {
      "product": "CN(F)C(O)(F)N1CCOC=N1",
      "barrier": 35,
      "reaction_energy": -11,
      "error": 1,
      "type": "addition"
    },
    {
      "product": "CNF.O=C(F)N1CCOC=N1",
      "barrier": 38,
      "reaction_energy": -7,
      "error": 1
    },
    {
      "product": "CN(F)[C@@H](F)O[C@H]1N=NCCO1",
      "barrier": 64,
      "reaction_energy": 13,
      "error": 1,
      "type": "addition"
    }
  ]
}

{
  "reactant": "N/C(=C\\O)CBr.ONC(=S)Cl",
  "reactions_kcal_mol": [
    {
      "product": "[NH2+]=C(CBr)[C@@H](O)[C@@]([S-])(Cl)NO",
      "barrier": 20,
      "reaction_energy": 0,
      "error": 1,
      "type": "addition"
    },
    {
      "product": "N[C@@H](CBr)[C@@H](O)S/C(Cl)=N\\O",
      "barrier": 25,
      "reaction_energy": -12,
      "error": 1,
      "type": "addition"
    }
  ]
}

{
  "reactant": "C=NC/N=C\\Cl.N#CO/C=C/N",
  "reactions_kcal_mol": [
    {
      "product": "N#COC(C=N)CNC/N=C\\Cl",
      "barrier": 19,
      "reaction_energy": -26,
      "error": 1,
      "type": "addition"
    },
    {
      "product": "C=NCN[C@@H](Cl)[C@@H](C=N)OC#N",
      "barrier": 34,
      "reaction_energy": -20,
      "error": 1,
      "type": "addition"
    }
  ]
}

{
  "reactant": "CNNCCN.COC1(S)NO1",
  "reactions_kcal_mol": [
    {
      "product": "COC(N)(O)S.[CH]NNCCN",
      "barrier": 38,
      "reaction_energy": -18,
      "error": 2
    }
  ]
}

{
  "reactant": "C/N=N/C=C(/C)Br",
  "reactions_kcal_mol": [
    {
      "product": "CN1N=CC1(C)Br",
      "barrier": 43,
      "reaction_energy": 10,
      "error": 1,
      "type": "ring closure (ring of 4)"
    },
    {
      "product": "CNN=C=C(C)Br",
      "barrier": 62,
      "reaction_energy": 14,
      "error": 1,
      "type": "[1,3] hydrogen shift"
    },
    {
      "product": "C=NN/C=C(/C)Br",
      "barrier": 66,
      "reaction_energy": -2,
      "error": 1,
      "type": "[1,3] hydrogen shift"
    },
    {
      "product": "Br.C=C=C/N=N/C",
      "barrier": 73,
      "reaction_energy": 34,
      "error": 1,
      "type": "loss of hydrogen bromide"
    },
    {
      "product": "C=C(Br)/C=N/NC",
      "barrier": 83,
      "reaction_energy": 2,
      "error": 1,
      "type": "[1,5] hydrogen shift"
    }
  ]
}

{
  "reactant": "S=C=C=C=C1COC1",
  "reactions_kcal_mol": [
    {
      "product": "C=C=C=C=C=S.C=O",
      "barrier": 43,
      "reaction_energy": 14,
      "error": 2,
      "type": "retro-[2+2] cycloaddition"
    },
    {
      "product": "C=[O+]CC#CC#C[S-]",
      "barrier": 46,
      "reaction_energy": 43,
      "error": 2,
      "type": "ring opening"
    },
    {
      "product": "S=C=C=CC1=COC1",
      "barrier": 78,
      "reaction_energy": -11,
      "error": 1,
      "type": "[1,3] hydrogen shift"
    }
  ]
}